[1,4] hydrogen shift: 6 computed examples (electronic energies, gas phase; from a machine-learned potential)

reaction energy, barrier in kcal/mol
CCSC(=N)OO>>CCSC(=[NH2+])O[O-]  13.5 ± 0.5  14.8 ± 0.5
C/C(=N\CN)C(O)S>>C/C(=[NH+]\CN)C(O)[S-]  13.3 ± 0.6  17.4 ± 0.6
N=CN(CCBr)CN=S>>N/C=[N+](\C=N/[S-])CCBr  -7.4 ± 2.1  22.9 ± 2.1
C=CPC(=C)C(C)=S>>C=C[P-]C(=C)C(C)=[SH+]  29.6 ± 2.1  37.0 ± 2.1
CCN(O)CC=C=N>>CCN([O-])CCC#[NH+]  32.2 ± 2.1  47.7 ± 0.7
C=C1N(N)PC1(O)C=O>>CC1=[N+]([NH-])PC1(O)C=O  10.0 ± 0.6  50.0 ± 0.6